Computed reactions and barriers (gas phase, no zero-point energy; relative to separate molecules; closed-shell steps only)

reactant: CCO[C@H](Cl)[C@@H:1]1[CH2:2][C@@H:3]1C
product: CCOC(Cl)[C:1](=[CH2:2])[CH2:3]C
bonds: broken C1-H4, C2-C3; formed C3-H4
barrier: 292 ± 9 kJ/mol
reaction energy: -28 ± 3 kJ/mol

* * *

reactant: C1[C@H]2O[C@H]2[N:2]=[CH:1]1.C[CH:4](Cl)C(Cl)=[CH2:3]
product: C/[C:4](Cl)=C(\Cl)[CH2:3][C@@H:1]1C[C@H]2O[C@H]2[NH:2]1
bonds: broken C4-H5; formed C1-C3, N2-H5
barrier: 126 ± 4 kJ/mol
reaction energy: -95 ± 4 kJ/mol

reactant: C1=[N:1][C@H]2O[C@H]2[CH2:2]1.CC(Cl)[C:4](Cl)=[CH2:3]
product: C[C@@H](Cl)[C@@:4](Cl)([N:1]1C=[CH:2][C@@H]2O[C@@H]21)[CH3:3]
bonds: broken C2-H5; formed N1-C4, H5-C3
barrier: 173 ± 4 kJ/mol
reaction energy: -86 ± 4 kJ/mol

reactant: C1[CH:1]=N[C@H:2]2O[C@@H:3]12.CC(Cl)[C:5](Cl)=[CH2:4]
product: C[C@@H](Cl)[C@@:5]1(Cl)[C@@H:3]2C[C@@H:1](N=[CH:2]O2)[CH2:4]1
bonds: broken C2-C3; formed C1-C4, C3-C5
barrier: 201 ± 4 kJ/mol
reaction energy: -234 ± 4 kJ/mol

reactant: C1[C@H]2O[C@H:2]2N=[CH:1]1.CC(Cl)[C:4](Cl)=[CH2:3]
product: C[C@@H](Cl)[C@:4](Cl)([C@@H:1]1C[C@H]2O[C:2]2=N1)[CH3:3]
bonds: broken C2-H5; formed C1-C4, H5-C3
barrier: 333 ± 4 kJ/mol
reaction energy: +100 ± 4 kJ/mol